Computed reactions, easiest found (gas phase, electronic energies; products apart; from a machine-learned potential)

# C=C(CO)NC

| product | reaction energy (kcal/mol) | barrier (kcal/mol) |
|---|---|---|
| CNC1(C)CO1 | 9.6 ± 0.4 | 46.5 ± 0.4 |
| C/N=C(/C)CO | -0.1 ± 0.4 | 63.0 ± 0.4 |
| C=C(N)COC | 3.5 ± 0.4 | 88.0 ± 0.5 |
| C=C(C=O)NC.[H][H] | 19.3 ± 0.4 | 98.3 ± 0.5 |
| C=CNC.C=O | 21.4 ± 0.4 | 104.3 ± 0.4 |

# C/C=C(\S)C(C)(C)CCO

| product | reaction energy (kcal/mol) | barrier (kcal/mol) |
|---|---|---|
| CCC(=S)C(C)(C)CCO | -2.4 ± 0.7 | 50.9 ± 0.7 |
| C=CC(C)(C)/C(S)=C/C.O | 9.8 ± 0.7 | 72.4 ± 0.7 |
| C/C=C(\S)C(C)(C)C.C=O | 17.1 ± 0.7 | 94.1 ± 0.7 |

# C[C@@](N)(Br)[C@]1(F)CO1

| product | reaction energy (kcal/mol) | barrier (kcal/mol) |
|---|---|---|
| Br.CC(=N)C1(F)CO1 | 17.1 ± 0.6 | 17.8 ± 0.6 |
| CC(N)(Br)C(=O)CF | -18.4 ± 0.6 | 58.8 ± 0.6 |
| C[C@@](N)(Br)[C@@H](F)C=O | -13.5 ± 0.6 | 64.5 ± 2.1 |
| Br.C=C(N)C1(F)CO1 | 21.7 ± 0.6 | 74.5 ± 0.6 |